Computed activation energies (gas phase, no zero-point energy; relative to separate molecules; closed-shell steps only)

Br[SiH2]OC1=CCC1
1. C=CC(=C)O[SiH2]Br; barrier 36.8 ± 0.5 kcal/mol  (ring opening)
2. Br[SiH2]O[C@@H]1[C@H]2C[C@H]21; barrier 85.2 ± 0.5 kcal/mol

* * *

C/C=C(\C)C(C)(C)C#CO
1. C=CC1(C)/C(=C/O)C1(C)C; barrier 50.6 ± 0.4 kcal/mol
2. C/C=C(\C)C(C)(C)C=C=O; barrier 60.5 ± 0.4 kcal/mol

* * *

CCC1(N)[C@H](C)[C@H]1C
1. CC=C1[C@H](C)[C@H]1C.N; barrier 77.5 ± 0.6 kcal/mol  (loss of ammonia)
2. CCC(=N)C(C)CC; barrier 82.5 ± 0.6 kcal/mol
3. CC.C[C@H]1C(=N)[C@@H]1C; barrier 111.6 ± 0.6 kcal/mol  (loss of ethane)

* * *

N[SiH2]Oc1c[nH]cn1
1. N[SiH2]OC1=NCN=C1; barrier 51.6 ± 0.6 kcal/mol  ([1,5] hydrogen shift)
2. N[SiH2]OC1=NC=NC1; barrier 53.3 ± 0.6 kcal/mol  ([1,5] hydrogen shift)
3. C1=N[C@H]2O[SiH2]N[C@@H]2N1; barrier 96.5 ± 0.6 kcal/mol

* * *

CCCNC/N=C(\O)CC
1. C=NC(=O)CC.CCCN; barrier 21.0 ± 0.7 kcal/mol
2. CCCNCNC(=O)CC; barrier 37.5 ± 0.7 kcal/mol
3. CC[C@H]1NCN[C@]1(O)CC; barrier 98.2 ± 0.7 kcal/mol

* * *

CCSN(C)CS
1. CCS[NH+](C)C[S-]; barrier 33.3 ± 0.5 kcal/mol  ([1,3] hydrogen shift)
2. CC=S.CNCS; barrier 59.6 ± 0.5 kcal/mol
3. C=C.CN(S)CS; barrier 61.6 ± 0.6 kcal/mol  (loss of ethylene)

* * *

CC1(C)CCN1C#N
1. C=C(C)CCN=C=N; barrier 44.3 ± 0.6 kcal/mol
2. C=C(C)CCNC#N; barrier 54.3 ± 2.1 kcal/mol
3. C=C.CC(C)=NC#N; barrier 58.0 ± 2.1 kcal/mol  (retro-[2+2] cycloaddition)

* * *

C1=C[C@H]2S[C@H]2N1.CCNC(F)=S
1. CCN(C(F)=S)[C@H]1C[C@H]2S[C@H]2N1; barrier 32.0 ± 0.9 kcal/mol  (addition)